Calculated relative energies of isomers, kcal/mol (electronic energies, gas phase; best shapes found; ±0.6 kcal/mol)

CCCNB1OCS1  0.0
CCCN1BOCS1  25.0
CCCN1[BH2-]OC=[S+]1  60.6
BOCS/N=C/CC  63.6

---

C=C(C)/C(C)=C/Cl  0.0
C=C1C[C@H](C)[C@@H]1Cl  8.6
C[C@]12C[C@]1(C)C2Cl  23.3

---

C=CC1OCC=C1SCC  0.0
CCS[C@]12C=CO[C@H]1[C@H]2C  3.1
CCS[C@]12[C@@H]3CO[C@H]1[C@H]2C3  13.0

---

CC(=O)CCC(C)C#N  0.0
CCCC(C#N)C(C)=O  4.2
C/C(O)=C/CC(C)C#N  11.4
CC(=O)C1=C(N)C(C)C1  17.6
CC(=O)[C@H]1C[C@H](C)C1=N  22.2
CC(=O)C1CC(C)=C1N  24.9